Easiest reactions found, calculated (electronic energies, gas phase; reactants and products apart; closed-shell steps only)

From FC(F)(F)c1ccc(-c2ccco2)s1
- C=C=CC(=O)c1ccc(C(F)(F)F)s1: barrier 3.93 ± 0.04 eV   energy change 1.21 ± 0.04 eV

From PC1=CCCPC1
- C1C[C@H]2P[C@H]2CP1: barrier 2.30 ± 0.09 eV   energy change 0.02 ± 0.02 eV
- P=C1CCCPC1: barrier 2.56 ± 0.02 eV   energy change -0.14 ± 0.02 eV  ([1,3] hydrogen shift)
- C=CC(P)CP=C: barrier 2.86 ± 0.02 eV   energy change 1.06 ± 0.02 eV
- C=C/C=C(/P)CP: barrier 3.40 ± 0.09 eV   energy change 0.87 ± 0.02 eV
- C=PC/C(P)=C\C: barrier 3.68 ± 0.09 eV   energy change 0.91 ± 0.02 eV

From CC(=O)Cc1ccc(-c2ccco2)s1
- CC(=O)/C=C\C=C/C(=S)c1ccco1: barrier 2.87 ± 0.04 eV   energy change 1.37 ± 0.04 eV

From CC(C)C1(O)CN1
- CC(C)C(=O)CN: barrier 1.77 ± 0.02 eV   energy change -0.90 ± 0.02 eV
- CC(C)C1=NC1.O: barrier 2.76 ± 0.02 eV   energy change 0.87 ± 0.02 eV  (loss of water)
- CC(C)=C(O)CN: barrier 2.86 ± 0.02 eV   energy change -0.53 ± 0.02 eV
- CC(C)C(=N)CO: barrier 3.14 ± 0.09 eV   energy change -0.53 ± 0.02 eV
- CC(C)C1=CN1.O: barrier 3.72 ± 0.02 eV   energy change 2.35 ± 0.02 eV  (loss of water)

From CC(N)C(C)(C)P(C)O
- C.CC(N)C(C)(C)P=O: barrier 3.09 ± 0.03 eV   energy change 0.87 ± 0.03 eV  (loss of methane)
- C.CP(O)C(C)(C)C=N: barrier 3.67 ± 0.09 eV   energy change 0.64 ± 0.03 eV  (loss of methane)
- C=PO.CC(C)C(C)N: barrier 4.05 ± 0.03 eV   energy change 1.19 ± 0.03 eV
- CC(C)P(C)O.CC=N: barrier 4.40 ± 0.03 eV   energy change 0.83 ± 0.03 eV

From CCC(O)C/C=C(/C)O
- CC/C=C/C=C(/C)O.O: barrier 2.82 ± 0.02 eV   energy change 0.55 ± 0.02 eV  (loss of water)
- CC[C@H]1CC[C@](C)(O)O1: barrier 2.82 ± 0.02 eV   energy change -0.56 ± 0.02 eV
- CCC(O)CCC(C)=O: barrier 2.89 ± 0.02 eV   energy change -0.33 ± 0.02 eV  ([1,3] hydrogen shift)
- C=CC(C)=O.CCCO: barrier 3.19 ± 0.02 eV   energy change 0.86 ± 0.02 eV
- CC[C@H]1C[C@@H]([C@@H](C)O)O1: barrier 3.59 ± 0.02 eV   energy change 0.51 ± 0.02 eV
- C=C=CCC(O)CC.O: barrier 3.82 ± 0.02 eV   energy change 1.44 ± 0.02 eV  (loss of water)
- C/C=C(/C)O.CCC=O: barrier 3.94 ± 0.02 eV   energy change 0.73 ± 0.02 eV
- C.CCC(O)CC=C=O: barrier 4.05 ± 0.02 eV   energy change 0.88 ± 0.02 eV  (loss of methane)

From CC1=CS[SiH2]CC1
- C/C(C=S)=C/C[SiH3]: barrier 2.89 ± 0.02 eV   energy change 1.53 ± 0.02 eV
- C=C(C)CC[SiH]=S: barrier 3.17 ± 0.02 eV   energy change 0.36 ± 0.02 eV
- C=[SiH]SCC(=C)C: barrier 3.68 ± 0.02 eV   energy change 1.68 ± 0.02 eV
- C[C@]12CS[SiH2][C@H]1C2: barrier 3.96 ± 0.02 eV   energy change 0.21 ± 0.02 eV
- CC(=C=S)CC[SiH3]: barrier 4.28 ± 0.02 eV   energy change 1.83 ± 0.02 eV
- C/C=C1\CC[SiH2]S1: barrier 4.62 ± 0.02 eV   energy change 0.02 ± 0.02 eV

From C=N/C=C/SC.NC(S)CCBr
- CS/C=C/NCSC(N)CCBr: barrier 1.32 ± 0.04 eV   energy change -0.85 ± 0.04 eV  (addition)